Computed activation energies (gas phase, electronic energies; closed-shell steps only)

**CCC(O)(O)ON**
1. CCC(=O)ON.O; Ea = 41 ± 1 kcal/mol  (loss of water)
2. CC.NOC(=O)O; Ea = 87 ± 1 kcal/mol  (loss of ethane)
**CCC(=C=O)C(C)(C)ON**
1. CCC1C(=O)NOC1(C)C; Ea = 51 ± 1 kcal/mol
2. CCC(C=O)=C(C)C.N=O; Ea = 51 ± 1 kcal/mol
3. CC(C)(ON)C1(C=O)CC1; Ea = 64 ± 2 kcal/mol
4. C=C(C)ON.CCC#CO; Ea = 65 ± 1 kcal/mol
5. C=C.CC(C)(C#CO)ON; Ea = 72 ± 1 kcal/mol  (loss of ethylene)
**C=CN(C#N)CC(C)C**
1. C/C=N\C#N.C=C(C)C; Ea = 56 ± 1 kcal/mol
2. C=CN1N=C1CC(C)C; Ea = 77 ± 2 kcal/mol
**C=C1C2=NC2SC1(C)C**
1. CC1(C)[S+]=CC2=C1C[N-]2; Ea = 50 ± 2 kcal/mol  ([1,4] shift of a group)
2. C=C=C1C=N1.CC(C)=S; Ea = 54 ± 1 kcal/mol  (retro-[4+2] cycloaddition)
3. CC1(C)CC1=C=NC=S; Ea = 67 ± 1 kcal/mol